[1,6] hydrogen shift, calculated reaction energy and barrier (gas phase, no zero-point energy; closed-shell steps only; from a machine-learned potential)

(reaction energy, barrier; kcal/mol)
- NC1=CCN=C=C1 → NC1=C[C]N=CC1: 5.6 ± 0.5, 46.9 ± 0.5
- CC#CC(=S)/C(CC)=N/C → C=C=C=C([S-])/C(CC)=[NH+]/C: 9.6 ± 2.1, 49.2 ± 0.7
- C=C(Cl)/N=C\C(=O)CC → C/C=C(/[O-])C=[N+]=C(C)Cl: 38.1 ± 2.1, 52.4 ± 0.8
- CC(=O)C#CN(C)N → C=[N+](N)[C-]=C=C(C)O: 46.1 ± 0.6, 69.4 ± 0.8